[R]C=CC(=O)COC(F)(F)F ([1,3] hydrogen shift): calculated barriers against R (gas phase, no zero-point energy; closed-shell steps only; lowest routes found; machine-learned potential, ±4 kJ/mol)

R = chloro: O=C(/C=C/Cl)COC(F)(F)F → OC(=C=CCl)COC(F)(F)F

| R | barrier (kJ/mol) | reaction energy (kJ/mol) |
|---|---|---|
| chloro | 296 | 108 |
| dimethylphosphino | 305 | 98 |
| tert-butyl | 307 | 103 |
| trimethylsilyl | 308 | 90 |
| H | 312 | 101 |